Calculated start, saddle point and product (electronic energies, gas phase; machine-learned potential, ±0.5 kcal/mol)

C1=C2OC2CSC1 → [O-]C1=CC[S+]2CC12 ([1,5] shift of a group)

Start (Å)
C -0.39 0.60 -1.27
C 0.61 0.96 -0.49
O 1.95 1.09 -0.34
C 1.07 0.59 0.79
C 0.83 -0.88 1.00
S -1.00 -1.01 0.99
C -1.48 -0.20 -0.60
H -0.40 0.72 -2.35
H 1.05 1.27 1.63
H 1.14 -1.27 1.96
H 1.28 -1.46 0.19
H -2.36 0.38 -0.35
H -1.78 -0.99 -1.29

Saddle point (Å), 9.1 kcal/mol above the start
C -0.34 0.65 -1.24
C 0.71 0.98 -0.46
O 1.90 1.48 -0.53
C 0.86 0.47 0.87
C 0.81 -0.99 0.99
S -1.00 -0.77 1.09
C -1.40 -0.21 -0.62
H -0.38 0.85 -2.30
H 1.03 1.12 1.72
H 1.15 -1.44 1.92
H 1.12 -1.53 0.10
H -2.36 0.30 -0.47
H -1.60 -1.11 -1.21

Product (Å), +3.1 kcal/mol from the start
C -0.26 0.57 -1.25
C 0.75 1.04 -0.43
O 1.75 1.76 -0.61
C 0.68 0.40 0.96
C 0.85 -1.06 0.96
S -0.90 -0.56 1.10
C -1.37 -0.20 -0.64
H -0.25 0.73 -2.32
H 0.94 0.98 1.83
H 1.16 -1.57 1.86
H 1.08 -1.52 0.01
H -2.30 0.35 -0.48
H -1.62 -1.15 -1.12

Bond lengths, start to saddle to product (Å; atoms in order): O3–C4 1.52, 2.02, 2.34; C4–S6 2.62, 2.24, 1.86


CCC1N[SiH2]1 → C/C=C/[SiH2]N

Start (Å)
C -0.07 1.14 -1.61
C 0.29 -0.21 -1.00
C 0.39 -0.12 0.50
N -0.94 0.04 1.20
Si -0.13 -1.40 1.70
H -1.02 1.49 -1.20
H 0.69 1.88 -1.40
H -0.18 1.07 -2.70
H 1.25 -0.56 -1.40
H -0.46 -0.95 -1.26
H 1.17 0.56 0.85
H -1.02 0.86 1.78
H 0.54 -1.46 3.01
H -0.77 -2.66 1.32

Saddle point (Å), 54.3 kcal/mol above the start
C 0.52 1.10 -1.77
C 0.34 -0.03 -0.77
C 0.68 0.12 0.60
N -1.62 -0.40 1.00
Si -0.21 -1.15 1.62
H 0.21 2.04 -1.32
H 1.56 1.18 -2.07
H -0.08 0.93 -2.66
H 0.53 -1.03 -1.17
H -0.84 -0.18 -0.42
H 0.96 1.10 0.97
H -2.47 -0.44 1.56
H 0.03 -1.04 3.07
H 0.13 -2.52 1.18

Product (Å), -30.8 kcal/mol from the start
C 1.57 1.02 -1.75
C 0.85 0.04 -0.88
C 0.22 0.35 0.26
N -2.32 -0.51 1.41
Si -0.66 -0.93 1.28
H 1.53 2.02 -1.33
H 2.62 0.73 -1.87
H 1.13 1.04 -2.75
H 0.85 -0.99 -1.21
H -2.88 -0.38 0.59
H 0.22 1.39 0.58
H -2.86 -0.85 2.18
H -0.16 -1.00 2.67
H -0.37 -2.23 0.62

Bond lengths, start to saddle to product (Å; atoms in order): C2–H10 1.09, 1.24, 4.03; C3–N4 1.51, 2.40, 2.91; N4–H10 2.70, 1.64, 1.01


C[C@H]1N[C@H](C)N=C1F → C/C=N/C(C)C(=N)F

Start (Å)
C 0.73 2.37 0.23
C -0.12 1.15 -0.01
N -0.76 0.67 1.23
C -0.57 -0.57 1.24
F -1.04 -1.35 2.20
C 0.16 -1.18 0.08
C -0.78 -1.97 -0.82
N 0.68 0.03 -0.57
H 1.49 2.15 0.97
H 0.11 3.19 0.60
H 1.21 2.68 -0.70
H -0.93 1.39 -0.70
H 0.97 -1.82 0.42
H -0.24 -2.37 -1.66
H -1.57 -1.31 -1.20
H -1.25 -2.79 -0.27
H 1.64 0.17 -0.29

Saddle point (Å), 59.9 kcal/mol above the start
C 1.00 2.30 -0.76
C 0.34 0.98 -0.67
N -0.78 0.45 2.28
C -0.65 -0.66 1.82
F -1.08 -1.96 2.39
C -0.01 -1.13 0.51
C -1.03 -1.57 -0.52
N 0.75 0.05 0.10
H 1.92 2.33 -0.18
H 0.31 3.03 -0.34
H 1.19 2.57 -1.79
H -0.54 0.77 -1.26
H 0.71 -1.92 0.69
H -0.59 -1.76 -1.49
H -1.83 -0.83 -0.62
H -1.49 -2.48 -0.15
H 1.51 0.28 0.74

Product (Å), +8.3 kcal/mol from the start
C 1.03 2.15 -1.32
C 0.37 0.88 -0.92
N -0.00 -0.03 2.81
C -0.21 -0.93 1.98
F -0.75 -2.09 2.41
C 0.05 -0.99 0.49
C -1.22 -1.36 -0.26
N 0.72 0.26 0.13
H 1.82 2.41 -0.62
H 0.30 2.96 -1.35
H 1.45 2.07 -2.33
H -0.42 0.51 -1.58
H 0.79 -1.78 0.35
H -1.02 -1.52 -1.32
H -1.97 -0.57 -0.17
H -1.63 -2.28 0.14
H 0.43 0.75 2.32

Bond lengths, start to saddle to product (Å; atoms in order): C2–N3 1.47, 3.21, 3.86; N8–H17 1.01, 1.01, 2.27; N3–H17 2.88, 2.76, 1.02